Isomers by computed energy, kcal/mol (gas phase, no zero-point energy; best shapes found; ±0.6 kcal/mol)

isomer,energy
O=C=C(CCl)C(=O)Br,0.0
O=C(C#CBr)OCCl,36.7
O=C=C=C(Br)OCCl,37.4
O=C(Br)C#COCCl,48.6
O=C=C(Br)[C]OCCl,64.2
OC(Br)=C=C1OC1Cl,69.9